Partners for [SiH3]C1CS1: lowest calculated barriers found (gas phase, no zero-point energy; reactants and products apart)

barrier and reaction energy in kJ/mol
pyrrole → C1=C[C@@H]([SiH2][C@H]2CS2)NC1   169 ± 3   +1 ± 3
ammonia → C1CS1.N[SiH3]   183 ± 1   -39 ± 1
ozone → OOO[SiH2]C1CS1   65 ± 2   -330 ± 2
phosphaethene → C=[PH]1SCC1[SiH3]   174 ± 9   -71 ± 2
N,N-dimethylvinylamine → CN(C)CC[SiH2]C1CS1   151 ± 3   -111 ± 3
imidazole → C1=NCN[C@@H]1[SiH2][C@H]1CS1   170 ± 3   -4 ± 3
dimethylborane → C.CB[SiH2]C1CS1   96 ± 2   +19 ± 2
hydrogen fluoride → F[SiH2]C1CS1.[H][H]   138 ± 2   -124 ± 1
pyridine → C1=C[C@@H]([SiH2][C@@H]2CS2)C=NC1   171 ± 3   +3 ± 3
formic acid → OCO[SiH2]C1CS1   148 ± 2   -122 ± 2
hydrogen cyanide → C=N[SiH2]C1CS1   203 ± 2   -93 ± 2
1-methoxybutadiene → COC/C=C\C[SiH2]C1CS1   134 ± 3   -107 ± 3
methyl vinyl ether → COCC[SiH2]C1CS1   212 ± 3   -119 ± 2